Isomers by computed energy, kJ/mol (gas phase, no zero-point energy; best shapes found; ±1.3 kJ/mol)

CC1CC(=O)C(=O)O1 < C=C1CC(O)C(=O)O1 < C=C1COCC(=O)O1 < C=C(C)OC(=O)C=O
0, 27, 86, 92